Easiest computed reactions found for O=C(Cl)CC(F)(F)F, by partner (gas phase, electronic energies; reactants and products apart; from a machine-learned potential, ±0.8 kcal/mol)

| partner | products | barrier (kcal/mol) | reaction energy (kcal/mol) |
|---|---|---|---|
| hydrogen bromide | Cl.O=C(Br)CC(F)(F)F | 27 | -1 |
| ethanol | CCOC(=O)CC(F)(F)F.Cl | 17 | -15 |
| isoprene | CC1=CCC(Cl)(CC(F)(F)F)OC1 | 30 | -21 |
| phosphaethene | CPO/C(Cl)=C\C(F)(F)F | 26 | -15 |
| methanol | COC(=O)CC(F)(F)F.Cl | 16 | -15 |
| 2-methoxybutadiene | COC1=CCC(Cl)(CC(F)(F)F)OC1 | 32 | -15 |
| methanethiol | CSC(=O)CC(F)(F)F.Cl | 27 | -9 |
| hydrogen cyanide | O=C(CC(F)(F)F)/N=C\Cl | 38 | -7 |
| nitric acid | O=[N+]([O-])OC(O)(Cl)CC(F)(F)F | 18 | 1 |
| methyl vinyl ether | COC(C)O/C(Cl)=C\C(F)(F)F | 31 | -1 |
| furan | FC(F)(F)C[C@]1(Cl)O[C@@H]2C=C[C@H]1O2 | 29 | 12 |
| 1,3-butadiene | FC(F)(F)CC1(Cl)CC=CCO1 | 30 | -20 |
| phenol | O=C1C=CC=C[C@H]1[C@@](O)(Cl)CC(F)(F)F | 29 | 11 |
| water | Cl.O=C(O)CC(F)(F)F | 25 | -10 |
| hydroxylamine | Cl.O=C(CC(F)(F)F)NO | 9 | -12 |
| borane | BCl.O=CCC(F)(F)F | 10 | -29 |
| cyclopentadiene | FC(F)(F)C[C@]1(Cl)O[C@@H]2C=C[C@H]1C2 | 23 | -6 |
| acetic acid | CC(=O)OC(O)(Cl)CC(F)(F)F | 14 | -4 |